Computed reactions, easiest found (gas phase, electronic energies; products apart; closed-shell steps only; machine-learned potential)

Start: C=C(C(C)S)C(C)(C)NC

| product | barrier (kcal/mol) | reaction energy (kcal/mol) | kind |
|---|---|---|---|
| CNCC(=C(C)C)C(C)S | 70 ± 2 | 1 ± 1 | [1,3] shift of a group |
| C[C@H](S)[C@@H]1CCNC1(C)C | 73 ± 2 | -18 ± 1 |  |
| C=CC(C)(C)NC.CC=S | 84 ± 1 | 23 ± 1 |  |


Start: CC1=CPNCS1

| product | barrier (kcal/mol) | reaction energy (kcal/mol) | kind |
|---|---|---|---|
| C=[NH+]P/C=C(/C)[S-] | 40 ± 1 | 38 ± 1 | ring opening |
| [CH2-]/[NH+]=P\C=C(\C)S | 41 ± 1 | 33 ± 1 |  |
| C=NPCC(C)=S | 57 ± 1 | 18 ± 1 |  |
| C/C(S)=C/P1CN1 | 67 ± 1 | 22 ± 1 |  |
| CN/P=C\C(C)=S | 70 ± 1 | 11 ± 1 |  |


Start: [SiH3]Cc1ccc(Cl)cc1

| product | barrier (kcal/mol) | reaction energy (kcal/mol) | kind |
|---|---|---|---|
| Cl[C@@H]1C=C[C@@]2(C=C1)C[SiH2]2 | 66 ± 1 | 42 ± 1 |  |
| C=C1C=CC([SiH3])(Cl)C=C1 | 83 ± 1 | 28 ± 1 | [1,5] shift of a group |
| [SiH3]C=C1C=CC(Cl)C=C1 | 100 ± 1 | 28 ± 1 | [1,5] hydrogen shift |
| [SiH3]CC1=C=CC(Cl)=CC1 | 109 ± 1 | 75 ± 1 | [1,5] hydrogen shift |